Reactions found by calculation (gas phase, no zero-point energy; products apart; closed-shell steps only; ±2 kJ/mol)

O=[N+:3]([O:2][CH2:1]C(F)F)[O-:4] → FC(F)[CH:1]=[O:2].O=[N:3][OH:4] (fragmentation): broken C1–H5, O2–N3; formed O4–H5; Ea = 191 kJ/mol; ΔE -60 kJ/mol

O=[N+]([O:2][CH2:1][CH:4](F)F)[O-:3] → F[C:4](F)=[CH2:1].[O-][N+](=[O:2])[OH:3] (fragmentation): broken C1–O2, C4–H5; formed O3–H5; Ea = 278 kJ/mol; ΔE +73 kJ/mol

O=[N+]([O-])O[CH2:1][CH:2](F)[F:3] → O=[N+]([O-])O/[CH:1]=[CH:2]/F.[FH:3] (loss of hydrogen fluoride): broken C1–H4, C2–F3; formed F3–H4; Ea = 304 kJ/mol; ΔE +107 kJ/mol